Loss of formaldehyde, calculated (gas phase, electronic energies; products apart, ions in contact; closed-shell steps only; machine-learned potential)

(barrier, reaction energy; eV)
C#CC(=C=C)CO → C#CC#CC.C=O: 1.82 ± 0.01, 0.60 ± 0.01
C/C=C(/COC)ON → C=C(CC)ON.C=O: 2.15 ± 0.03, 0.33 ± 0.02
C=CC(C)(C#CSCl)CO → C=CC(C)=C=CSCl.C=O: 1.84 ± 0.03, 0.56 ± 0.03
COCC(C=[OH+])B(O)O → C=O.C[OH+]/C=C\B(O)O: 2.97 ± 0.03, 0.70 ± 0.03
CC/C(N)=C(/C)CCO → C=O.CCC(N)=C(C)C: 3.92 ± 0.03, 0.89 ± 0.03
COC(N)C(N)=O → C=O.N/C=C(\N)O: 2.86 ± 0.02, 1.63 ± 0.02
CCC(=C=O)C(C)(O)OC → C=O.CC/C(C=O)=C(/C)O: 2.17 ± 0.02, 0.37 ± 0.02
CCCC(=C=NSC)CO → C=O.CCCC=C=NSC: 3.12 ± 0.03, 0.90 ± 0.03
C=C(C=N)C(C)(OC)ON → C/C(C=N)=C(/C)ON.C=O: 2.11 ± 0.03, 0.47 ± 0.03
C/C=C/C(F)(CC)OC → C=O.CC/C=C(\F)CC: 2.31 ± 0.03, 0.79 ± 0.03